Computed reactions, easiest found (gas phase, no zero-point energy; products apart; closed-shell steps only; machine-learned potential, ±0.8 kcal/mol)

reactant: C=C(N)[C@@](C)(NC)[C@H](O)[SiH3]
product: CN[C@](C)(C(C)=[NH2+])[C@H](O)[SiH2-]
barrier: 46 kcal/mol
reaction energy: 40 kcal/mol

reactant: C=C(N)[C@@](C)(NC)[C@H](O)[SiH3]
product: C/C(N)=C(/C)C(O)[SiH3].C=N
barrier: 55 kcal/mol
reaction energy: 17 kcal/mol

reactant: C=C(N)[C@@](C)(NC)[C@H](O)[SiH3]
product: C=C(N)C(=C)C(O)[SiH3].CN
barrier: 63 kcal/mol
reaction energy: 19 kcal/mol

reactant: C=C(N)[C@@](C)(NC)[C@H](O)[SiH3]
product: CN[C@]1(C)[C@@H](N)CO[C@@H]1[SiH3]
barrier: 83 kcal/mol
reaction energy: -5 kcal/mol

reactant: O=NC(Br)COc1ccccc1
product: O/N=C(/Br)COc1ccccc1
barrier: 63 kcal/mol
reaction energy: -14 kcal/mol

reactant: O=NC(Br)COc1ccccc1
product: O=CC(Br)N=O.c1ccccc1
barrier: 109 kcal/mol
reaction energy: 12 kcal/mol

reactant: C=C([SiH2]C(O)=C=N)C(O)O
product: C[C@@]1(C(O)O)[SiH2][C@@]1(O)C#N
barrier: 36 kcal/mol
reaction energy: -8 kcal/mol

reactant: C=C([SiH2]C(O)=C=N)C(O)O
product: C=C(C=O)[SiH2]C(O)=C=N.O
barrier: 49 kcal/mol
reaction energy: 7 kcal/mol

reactant: BCCF
product: BF.C=C
barrier: 16 kcal/mol
reaction energy: -18 kcal/mol

reactant: BCCF
product: BC=C.F
barrier: 52 kcal/mol
reaction energy: 10 kcal/mol

reactant: C/C=C/C[C@@H](CCC)[C@@H](S)Br
product: Br.C/C=C/CC(C=S)CCC
barrier: 35 kcal/mol
reaction energy: 17 kcal/mol

reactant: C/C=C/C[C@@H](CCC)[C@@H](S)Br
product: CCC[C@@H]1CC[C@@H](C)S[C@H]1Br
barrier: 56 kcal/mol
reaction energy: -22 kcal/mol

reactant: C/C=C/C[C@@H](CCC)[C@@H](S)Br
product: C=CCC.CC/C=C/C(S)Br
barrier: 60 kcal/mol
reaction energy: 24 kcal/mol

reactant: C/C=C/C[C@@H](CCC)[C@@H](S)Br
product: C/C=C/CCCCC.S=CBr
barrier: 81 kcal/mol
reaction energy: 23 kcal/mol

reactant: C/C=C/C[C@@H](CCC)[C@@H](S)Br
product: CCC[C@@H]1CC[C@@H](C)[C@]1(S)Br
barrier: 90 kcal/mol
reaction energy: -18 kcal/mol

reactant: NCBCc1ccc(F)cc1
product: N[C@@H]1BCC2=CCC(F)=C[C@H]21
barrier: 67 kcal/mol
reaction energy: 15 kcal/mol

reactant: NCBCc1ccc(F)cc1
product: FC1=CCC2(C=C1)CBCN2
barrier: 90 kcal/mol
reaction energy: 21 kcal/mol